Computed reactions, easiest found (electronic energies, gas phase; products apart; from a machine-learned potential, ±0.6 kcal/mol)

# C/C(=C\O)C(O)C(N)=S
- C/C(=C\O)C(O)C(=N)S: ΔE 11.0 kcal/mol, barrier 43.2 kcal/mol
- C/C(=C\O)[C@@H]1O[C@@]1(N)S: ΔE 28.7 kcal/mol, barrier 50.3 kcal/mol
- C/C(=C\O)CO.N=C=S: ΔE 22.4 kcal/mol, barrier 53.8 kcal/mol
- C[C@H]1[C@H](O)C(=S)N[C@@H]1O: ΔE -14.9 kcal/mol, barrier 62.4 kcal/mol
- C[C@@]1(CO)O[C@@H]1C(N)=S: ΔE 10.9 kcal/mol, barrier 68.7 kcal/mol
- C/C(C=O)=C\C(N)=S.O: ΔE 5.4 kcal/mol, barrier 70.0 kcal/mol
- C/C=C\O.NC(=S)C=O: ΔE 18.3 kcal/mol, barrier 80.0 kcal/mol